[R]C(Cl)C[S-] (loss of chloride): computed barriers against R (electronic energies, gas phase; lowest routes found)

R = carboxymethyl: O=C(O)CC(Cl)C[S-] → O=C(O)C/C=C/S.[Cl-]

barrier, kcal/mol
CC(C)(C)C(Cl)C[S-] → CC(C)(C)/C=C/S.[Cl-]: 39 ± 1
[S-]CC(Cl)c1ccccc1 → S/C=C/c1ccccc1.[Cl-]: 39 ± 1
[S-]CC(Cl)c1ccco1 → S/C=C/c1ccco1.[Cl-]: 40 ± 1
N#Cc1ccc(C(Cl)C[S-])cc1 → N#Cc1ccc(/C=C/S)cc1.[Cl-]: 40 ± 1
FC(F)(F)c1ccc(C(Cl)C[S-])cc1 → FC(F)(F)c1ccc(/C=C/S)cc1.[Cl-]: 40 ± 1
O=CC(Cl)C[S-] → O=C/C=C/S.[Cl-]: 40 ± 1
FC(F)(F)C(Cl)C[S-] → FC(F)(F)/C=C/S.[Cl-]: 41 ± 1
CC(=O)C(Cl)C[S-] → CC(=O)/C=C/S.[Cl-]: 41 ± 1
CS(=O)(=O)C(Cl)C[S-] → CS(=O)(=O)/C=C/S.[Cl-]: 41 ± 2
[S-]CC(Cl)CCl → S/C=C/CCl.[Cl-]: 42 ± 1
NC(=O)C(Cl)C[S-] → NC(=O)/C=C/S.[Cl-]: 42 ± 1
NCC(Cl)C[S-] → NC/C=C/S.[Cl-]: 43 ± 1
[S-]CC(Cl)C1CC1 → S/C=C/C1CC1.[Cl-]: 43 ± 1
[S-]CC(Cl)Cl → S/C=C/Cl.[Cl-]: 43 ± 1
[S-]CCCl → C=CS.[Cl-]: 44 ± 1
CC(C)C(Cl)C[S-] → CC(C)/C=C/S.[Cl-]: 44 ± 1
OB(O)C(Cl)C[S-] → O[B-](O)=CC=[SH+].[Cl-]: 44 ± 1
C=CCC(Cl)C[S-] → C=CC/C=C/S.[Cl-]: 45 ± 1
N#CCC(Cl)C[S-] → N#CC/C=C/S.[Cl-]: 45 ± 1
O=C(O)CC(Cl)C[S-] → O=C(O)C/C=C/S.[Cl-]: 45 ± 1
FCC(Cl)C[S-] → FC/C=C/S.[Cl-]: 46 ± 1
C#CCC(Cl)C[S-] → C#CC/C=C/S.[Cl-]: 46 ± 1
[S-]CC(Cl)Cc1ccccc1 → S/C=C/Cc1ccccc1.[Cl-]: 46 ± 1